Calculated relative energies of isomers, kJ/mol (electronic energies, gas phase; best shapes found; machine-learned potential, ±3 kJ/mol)

| isomer | energy |
|---|---|
| N=C1NC(F)=C=C1Cl | 0 |
| N=C(Cl)C(=N)C#CF | 22 |
| N=C1NC1(Cl)C#CF | 147 |

---

| isomer | energy |
|---|---|
| CC(C)N1SSCC1CS | 0 |
| CC(C)N1SSCC1(C)S | 7 |
| CC(C)[NH+]1SSCC1(C)[S-] | 85 |
| CC(C)N(S)C(C)(S)C=S | 103 |